Lowest calculated barriers found (gas phase, no zero-point energy; closed-shell steps only; ±0.6 kcal/mol)

# NN1CCC(S)=C1Br

| product | barrier (kcal/mol) | reaction energy (kcal/mol) |
|---|---|---|
| N[N+]1=CCC(S)[C-]1Br | 64 | 29 |
| N=[N+]1CCC(S)[C-]1Br | 71 | 8 |